Computed reactions, easiest found (gas phase, no zero-point energy; reactants and products apart; from a machine-learned potential, ±0.5 kcal/mol)

# CC#CCCBr.F
→ C/C=C(/F)CCBr: activation energy 47.9 kcal/mol   ΔE -23.6 kcal/mol
→ C/C(F)=C\CCBr: activation energy 49.0 kcal/mol   ΔE -24.3 kcal/mol
→ Br.CC#CCCF: activation energy 57.5 kcal/mol   ΔE 8.1 kcal/mol